Loss of hydrogen fluoride, calculated barrier and reaction energy (gas phase, no zero-point energy; products apart; closed-shell steps only; machine-learned potential, ±0.6 kcal/mol)

(barrier, reaction energy; kcal/mol)
CC1=CCCNC1F | CC1=CCCN=C1.F | 36.6 | 12.6
CC(O)(F)CP | CC(=O)CP.F | 40.5 | 9.3
C#CC(=C)/C(C)=C(/N)F | C#CC(=C)C(C)=C=N.F | 54.8 | 16.8
CCNC(C)(C)CF | CC1CC(C)(C)N1.F | 89.2 | 10.2